Lowest calculated barriers found (gas phase, no zero-point energy)

reactant: Cc1c[nH]cc1S
product: CC1=C(S)C=NC1
barrier: 196 ± 2 kJ/mol
reaction energy: +46 ± 2 kJ/mol

reactant: Cc1c[nH]cc1S
product: CC1=CNCC1=S
barrier: 245 ± 2 kJ/mol
reaction energy: +26 ± 2 kJ/mol

reactant: NN[C@]12CO[C@@]1(F)C2
product: C=C(CC(=O)F)NN
barrier: 144 ± 9 kJ/mol
reaction energy: -239 ± 2 kJ/mol

reactant: NN[C@]12CO[C@@]1(F)C2
product: C=C(F)C1(NN)CO1
barrier: 192 ± 3 kJ/mol
reaction energy: -61 ± 2 kJ/mol

reactant: NN[C@]12CO[C@@]1(F)C2
product: NNC1(C(=O)F)CC1
barrier: 246 ± 9 kJ/mol
reaction energy: -197 ± 2 kJ/mol

reactant: NN[C@]12CO[C@@]1(F)C2
product: COC1(F)C/C1=N\N
barrier: 370 ± 3 kJ/mol
reaction energy: -24 ± 2 kJ/mol